Isomers, calculated energies in kcal/mol (electronic energies, gas phase; best shapes found; from a machine-learned potential, ±0.7 kcal/mol)

CC1(C)CO[C@H](N)[C@@]1(C)O < C=C(C)[C@](C)(O)[C@@H](N)OC < CO[C@@H]1NC(C)(C)[C@]1(C)O
0, 19, 23